Retro-[2+2] cycloaddition, calculated reaction energy and barrier (electronic energies, gas phase; products apart; closed-shell steps only; machine-learned potential)

(reaction energy, barrier; eV)
CC(C)N1C(=N)OC1C>>C/C=N/C(C)C.N=C=O  -0.15 ± 0.03  1.54 ± 0.03
CC(C)C1OCN1O>>C=O.CC(C)/C=N\O  0.03 ± 0.03  1.82 ± 0.03
CC(C)N1C(=N)OC1C>>CC(C)N=C=N.CC=O  0.62 ± 0.03  1.92 ± 0.03
CC1(O)CCS1>>C=C(C)O.C=S  1.29 ± 0.02  2.13 ± 0.02
CPC1(C#N)CCO1>>C=C(C#N)PC.C=O  0.34 ± 0.02  2.20 ± 0.09
N[C@@H]1C[C@H](CBr)O1>>C=CCBr.NC=O  -0.12 ± 0.02  2.32 ± 0.02
CN(C(F)=S)P1COC1O>>C=O.CN(/P=C/O)C(F)=S  0.90 ± 0.03  2.40 ± 0.03
COC1(C(=O)Cl)SCC1=O>>C=S.COC(=C=O)C(=O)Cl  1.78 ± 0.03  2.65 ± 0.03
CC[C@@H]1SC[C@@H]1OC>>C=COC.CCC=S  1.07 ± 0.02  2.66 ± 0.09
CC[C@@H]1SC[C@@H]1OC>>C=S.CC/C=C\OC  1.38 ± 0.03  2.66 ± 0.09
NC(=O)/C(Br)=C1/CCO1>>C=C=C(Br)C(N)=O.C=O  1.29 ± 0.03  3.41 ± 0.03
C/C=C1\CNC1(C)O>>C=N.CC=C=C(C)O  1.41 ± 0.02  3.61 ± 0.03